[R]c1ccccc1 with hydrogen bromide (addition): computed barriers against R (electronic energies, gas phase; relative to separate molecules; lowest routes found; from a machine-learned potential, ±0.8 kcal/mol)

R = dimethylphosphino: Br.CP(C)c1ccccc1 → CP(C)C1=CC=CC(Br)C1

R,barrier / kcal/mol,reaction energy / kcal/mol
tert-butyl,39.0,+10.1
benzyl,40.0,+9.9
phenyl,40.8,+11.3
dihydroxyboryl,41.1,+9.5
dimethylphosphino,41.1,+9.7
hydroxymethyl,41.3,+10.8
carboxymethyl,41.4,+10.4
trifluoromethyl,46.0,+11.4